Computed barriers and reaction energies (gas phase, no zero-point energy; relative to the pair in contact; products in contact)

C[CH2:1][Cl:2].[BH4-:3]>>C[CH3:1].[BH3:3].[Cl-:2]
broken C1-Cl2, B3-H4; formed C1-H4
activation energy 79 ± 1 kJ/mol   energy change -42 ± 1 kJ/mol

CO[CH:1](C)[Cl:2].[OH-:3]>>CO[CH:1](C)[OH:3].[Cl-:2]
broken C1-Cl2; formed C1-O3
activation energy 25 ± 2 kJ/mol   energy change -230 ± 2 kJ/mol

CO[CH:1](C)[Cl:2].[OH-:3]>>CO[C:1]C.[Cl-:2].[OH2:3]
broken C1-Cl2, C1-H4; formed H4-O3
activation energy 28 ± 2 kJ/mol   energy change +3 ± 2 kJ/mol

CO[CH:2]([CH3:1])[Cl:3].[OH-:4]>>CO[CH:2]=[CH2:1].[Cl-:3].[OH2:4]
broken C1-H5, C2-Cl3; formed H5-O4
activation energy 44 ± 2 kJ/mol   energy change -143 ± 2 kJ/mol

[O-]P(O)(O)=[O:4].c1csc([CH:2]([CH3:1])[Cl:3])c1>>O=P(O)(O)[OH:4].[Cl-:3].c1csc([CH:2]=[CH2:1])c1
broken C1-H5, C2-Cl3; formed H5-O4
activation energy 132 ± 4 kJ/mol   energy change +33 ± 4 kJ/mol

C[CH:1](c1scc[cH:3]1)[Cl:2].[O-]P(O)(O)=[O:4]>>C/[CH:1]=C1\SC=C[CH:3]1[O:4]P(=O)(O)O.[Cl-:2]
broken C1-Cl2; formed C3-O4
activation energy 143 ± 4 kJ/mol   energy change +78 ± 4 kJ/mol

Clc1ccc(C[CH2:1][Cl:2])cc1.[BH4-:3]>>Clc1ccc(C[CH3:1])cc1.[BH3:3].[Cl-:2]
broken C1-Cl2, B3-H4; formed C1-H4
activation energy 83 ± 3 kJ/mol   energy change -48 ± 3 kJ/mol

C[CH:1](c1cc[cH:3]o1)[Cl:2].[Cl-:4]>>C/[CH:1]=C1/C=C[CH:3]([Cl:4])O1.[Cl-:2]
broken C1-Cl2; formed C3-Cl4
activation energy 84 ± 3 kJ/mol   energy change +25 ± 3 kJ/mol

C[CH:1](c1occ[cH:3]1)[Cl:2].[Cl-:4]>>C/[CH:1]=C1\OC=C[CH:3]1[Cl:4].[Cl-:2]
broken C1-Cl2; formed C3-Cl4
activation energy 105 ± 3 kJ/mol   energy change +57 ± 3 kJ/mol

[Cl-:4].c1coc([CH:2]([CH3:1])[Cl:3])c1>>[Cl-:3].[ClH:4].c1coc([CH:2]=[CH2:1])c1
broken C1-H5, C2-Cl3; formed H5-Cl4
activation energy 106 ± 3 kJ/mol   energy change +37 ± 3 kJ/mol

C[CH:1](Cl)[c:2]1ccc[o:3]1.[Cl-:4]>>C[C:1](Cl)=[C:2]=C/C=C\[O-:3].[ClH:4]
broken C1-H5, C2-O3; formed H5-Cl4
activation energy 225 ± 3 kJ/mol   energy change +204 ± 3 kJ/mol

CC(Cl)[c:1]1ccc[o:2]1.[Cl-:3]>>CC(Cl)/[C:1](=C\C=C/[O-:2])[Cl:3]
broken C1-O2; formed C1-Cl3
activation energy 226 ± 3 kJ/mol   energy change +91 ± 3 kJ/mol

CO[CH2:1]CCl.O=[N+:2]=O>>C/[O+]=[CH:1]/CCl.O=[NH+:2][O-]
broken C1-H3; formed H3-N2
activation energy 41 ± 3 kJ/mol   energy change -160 ± 2 kJ/mol

C[O:3][CH2:1][CH2:2]Cl.O=[N+:5]=[O:4]>>C[O:3][N+:5](=O)[O:4][CH:2](Cl)[CH3:1]
broken C1-O3, C2-H6; formed C1-H6, C2-O4, O3-N5
activation energy 99 ± 2 kJ/mol   energy change -51 ± 2 kJ/mol

ClCCO[CH3:1].O=[N+]=[O:2]>>ClCC[O+]=[CH2:1].O=N[OH:2]
broken C1-H3; formed H3-O2
activation energy 112 ± 9 kJ/mol   energy change -159 ± 2 kJ/mol

CO[CH2:1][CH2:2][Cl:3].O=[N+:4]=O>>C/[O+]=[CH:1]/[CH3:2].O=[N+:4]([O-])[Cl:3]
broken C1-H5, C2-Cl3; formed C2-H5, Cl3-N4
activation energy 122 ± 2 kJ/mol   energy change -104 ± 2 kJ/mol

NC[CH2:1][CH2:2][Cl:3].[F-:4]>>NC[CH:1]=[CH2:2].[Cl-:3].[FH:4]
broken C1-H5, C2-Cl3; formed H5-F4
activation energy 41 ± 2 kJ/mol   energy change -57 ± 2 kJ/mol

NCC[CH2:1][Cl:2].[F-:3]>>NCC[CH2:1][F:3].[Cl-:2]
broken C1-Cl2; formed C1-F3
activation energy 50 ± 2 kJ/mol   energy change -94 ± 2 kJ/mol

[CH2:1]([CH2:2][Cl:3])[CH2:4][NH2:5].[F-:6]>>[CH2:1]=[CH2:2].[CH2:4]=[NH:5].[Cl-:3].[FH:6]
broken C1-C4, C2-Cl3, N5-H7; formed H7-F6
activation energy 129 ± 2 kJ/mol   energy change -39 ± 2 kJ/mol

NC[CH2:1][CH2:2]Cl.[F-:3]>>Cl[CH2-:2].NC[CH2:1][F:3]
broken C1-C2; formed C1-F3
activation energy 276 ± 2 kJ/mol   energy change +215 ± 2 kJ/mol

ClCCc1cc[cH:1]o1.[NH4+:2]>>ClCCC1=[O+][CH2:1]C=C1.[NH3:2]
broken N2-H3; formed C1-H3
activation energy 87 ± 3 kJ/mol   energy change +73 ± 3 kJ/mol

ClCC[c:1]1ccco1.[NH4+:2]>>ClCC[CH:1]1C=CC=[O+]1.[NH3:2]
broken N2-H3; formed C1-H3
activation energy 114 ± 3 kJ/mol   energy change +104 ± 3 kJ/mol

CC([Cl:1])[CH:2]=[CH2:3].[NH4+:4]>>C[C@@H]1[Cl+:1][C@H:2]1[CH3:3].[NH3:4]
broken N4-H5; formed Cl1-C2, C3-H5
activation energy 101 ± 2 kJ/mol   energy change +74 ± 2 kJ/mol

CC([Cl:1])[CH:2]=[CH2:3].[NH4+:4]>>C[C@@H]1[Cl+:1][C@@H:2]1[CH3:3].[NH3:4]
broken N4-H5; formed Cl1-C2, C3-H5
activation energy 101 ± 2 kJ/mol   energy change +75 ± 2 kJ/mol

CC(Cl)[CH:1]=[CH2:2].[NH4+:3]>>CC(Cl)[CH2:1][CH2:2][NH3+:3]
broken N3-H4; formed C1-H4, C2-N3
activation energy 166 ± 2 kJ/mol   energy change -108 ± 2 kJ/mol

Cc1ccc([CH2:1][CH2:2][Cl:3])cc1.[F-:4]>>Cc1ccc([CH:1]=[CH2:2])cc1.[Cl-:3].[FH:4]
broken C1-H5, C2-Cl3; formed H5-F4
activation energy 31 ± 3 kJ/mol   energy change -51 ± 3 kJ/mol

Cc1ccc([CH2:1][CH2:2]Cl)cc1.[F-:3]>>Cc1ccc([CH2:1][F:3])cc1.Cl[CH2-:2]
broken C1-C2; formed C1-F3
activation energy 384 ± 3 kJ/mol   energy change +223 ± 3 kJ/mol

C=C[O-:2].O=C(CCCCl)[CH3:1]>>C=C[OH:2].[O-]C(CCCCl)=[CH2:1]
broken C1-H3; formed H3-O2
activation energy 57 ± 3 kJ/mol   energy change +49 ± 3 kJ/mol

C=C[O-:2].CC(=O)[CH2:1]CCCl>>C/C([O-])=[CH:1]/CCCl.C=C[OH:2]
broken C1-H3; formed H3-O2
activation energy 70 ± 3 kJ/mol   energy change +45 ± 3 kJ/mol

C=C[O-:4].CC(=O)C[CH2:1][CH2:2][Cl:3]>>C=C[OH:4].CC(=O)C[CH:1]=[CH2:2].[Cl-:3]
broken C1-H5, C2-Cl3; formed H5-O4
activation energy 94 ± 3 kJ/mol   energy change -48 ± 3 kJ/mol

C=C[O-:4].CC(=O)[CH2:3][CH2:1][CH2:2]Cl>>C=C[OH:4].CC([O-])=[CH2:3].Cl[CH:2]=[CH2:1]
broken C1-C3, C2-H5; formed H5-O4
activation energy 210 ± 3 kJ/mol   energy change +92 ± 3 kJ/mol

C([CH2:1][Cl:2])[SH:3].C[C:4]#[O+]>>C1[CH2:1][SH+:3]1.C[C:4](=O)[Cl:2]
broken C1-Cl2; formed C1-S3, Cl2-C4
activation energy 28 ± 2 kJ/mol   energy change -30 ± 2 kJ/mol